[R]C=NN (loss of ammonia): calculated barriers for 29 substituents R (gas phase, no zero-point energy; closed-shell steps only; lowest routes found; from a machine-learned potential)

R = dimethylphosphino: CP(C)/C=N/N → CP(C)C#N.N

barrier, kJ/mol
CS/C=N/N → CSC#N.N: 225 ± 1
N#C/C=N/N → N.N#CC#N: 239 ± 1
CP(C)/C=N/N → CP(C)C#N.N: 241 ± 2
N/N=C/C1CC1 → N.N#CC1CC1: 244 ± 2
N/N=C/c1cccs1 → N.N#Cc1cccs1: 245 ± 2
N/N=C/c1ccco1 → N.N#Cc1ccco1: 247 ± 2
N#CC/C=N/N → N.N#CCC#N: 248 ± 2
N/N=C/C(F)(F)F → N.N#CC(F)(F)F: 248 ± 2
N/N=C/[SiH3] → N.N#C[SiH3]: 249 ± 1
CC(C)/C=N/N → CC(C)C#N.N: 251 ± 2
N/N=C/CF → N.N#CCF: 252 ± 2
C[Si](C)(C)/C=N/N → C[Si](C)(C)C#N.N: 252 ± 2
C/C=N/N → CC#N.N: 252 ± 1
N/N=C/c1ccc(Cl)cc1 → N.N#Cc1ccc(Cl)cc1: 253 ± 3
CC(C)(C)/C=N/N → CC(C)(C)C#N.N: 253 ± 2
N/N=C/c1ccc(N)cc1 → N.N#Cc1ccc(N)cc1: 253 ± 3
N#Cc1ccc(/C=N/N)cc1 → N.N#Cc1ccc(C#N)cc1: 253 ± 3
N/N=C/C1CCC1 → N.N#CC1CCC1: 253 ± 2
N/N=C/c1ccc(C(F)(F)F)cc1 → N.N#Cc1ccc(C(F)(F)F)cc1: 254 ± 4
CC(=O)C/C=N/N → CC(=O)CC#N.N: 254 ± 2
NC/C=N/N → N.N#CCN: 254 ± 2
COC(=O)/C=N/N → COC(=O)C#N.N: 255 ± 2
N/N=C/CCl → N.N#CCCl: 255 ± 2
N/N=C/c1ccccc1 → N.N#Cc1ccccc1: 255 ± 3
COC/C=N/N → COCC#N.N: 256 ± 2
C=NN → C#N.N: 257 ± 1
N/N=C/CCO → N.N#CCCO: 265 ± 2
CC(=O)/C=N/N → CC(=O)C#N.N: 265 ± 2
N/N=C/C(N)=O → N.N#CC(N)=O: 270 ± 2